Calculated reaction path (electronic energies, gas phase; machine-learned potential, ±0.6 kcal/mol)

C=C(N)[C@@H](P)[C@@H]1CN1 → C=C(N)C(P)/C=[NH+]/[CH2-] (ring opening)

19
reactant, positions in Å
C 1.166 1.227 1.045
C 1.186 -0.024 0.569
N 2.125 -0.981 0.974
C 0.136 -0.561 -0.367
P -1.152 -1.601 0.509
C -0.486 0.521 -1.223
C -1.788 1.142 -0.907
N -1.654 0.237 -2.061
H 1.926 1.574 1.731
H 0.372 1.905 0.778
H 2.433 -1.590 0.231
H 2.911 -0.592 1.469
H 0.622 -1.269 -1.049
H -0.246 -2.527 1.059
H -1.233 -0.829 1.687
H 0.249 1.142 -1.721
H -1.964 2.177 -1.159
H -2.328 0.780 -0.041
H -2.036 -0.669 -1.805

19
transition state, 46.8 kcal/mol above the reactant
C 1.437 1.005 1.146
C 1.357 -0.193 0.555
N 2.295 -1.213 0.761
C 0.186 -0.614 -0.286
P -1.142 -1.505 0.706
C -0.418 0.504 -1.077
C -2.362 1.280 -1.170
N -1.554 0.359 -1.816
H 2.284 1.267 1.764
H 0.636 1.721 1.049
H 2.521 -1.735 -0.071
H 3.133 -0.899 1.225
H 0.525 -1.386 -0.996
H -0.246 -2.252 1.502
H -1.314 -0.494 1.678
H 0.105 1.439 -1.175
H -2.848 2.070 -1.728
H -2.493 1.206 -0.102
H -1.863 -0.499 -2.249

19
product, 22.3 kcal/mol relative to the reactant
C 1.386 0.794 1.566
C 1.344 -0.257 0.738
N 2.303 -1.280 0.754
C 0.212 -0.515 -0.219
P -1.019 -1.753 0.470
C -0.495 0.737 -0.625
C -2.363 1.591 -1.946
N -1.679 0.678 -1.248
H 2.212 0.934 2.248
H 0.574 1.503 1.590
H 2.545 -1.620 -0.163
H 3.129 -1.045 1.280
H 0.640 -1.033 -1.093
H -0.104 -2.789 0.738
H -1.040 -1.254 1.787
H 0.054 1.663 -0.707
H -3.374 1.355 -2.217
H -1.940 2.571 -2.073
H -2.145 -0.219 -1.160

Bond lengths, start to saddle to product (Å; atoms in order): C6–C7 1.48, 2.10, 2.44